Isomers by computed energy, kcal/mol (electronic energies, gas phase; best shapes found; from a machine-learned potential, ±0.6 kcal/mol)

OC/C=C\c1ccc(F)cc1 < C=C/C=C1/C=CC(F)=CC1O ≈ FC1=C[C@@H]2OCC=C[C@H]2C=C1
0, 24, 24

---

CC(C)C1CC(N)=NO1 < CC(C)C1CC(=N)NO1 < CC(C)C(CC#N)ON < CC(C)/C=C/C(=N)NO < CC(C)C1C=C(N)NO1 < CC(C)C1C=C([NH-])[NH2+]O1
0, 9, 12, 16, 17, 52

---

CCC1=CCP=C1CC < CCC1=CC=PC1CC ≈ CCC1=CC=[PH]=C1CC < C/C=C1\PCC=C1CC < CCC1=CCPC12CC2
0, 3, 3, 5, 16

---

CC(=N)C1(Br)CC1 < N=CCC1(Br)CC1 < C/N=C/C1(Br)CC1 < BrC1(C2CN2)CC1 < [CH2-]/[NH+]=C/C1(Br)CC1
0, 5, 8, 19, 40

---

C=COS(C)(=O)=O < C=S1(=O)OCCO1 < C=COS(=C)(=O)O < CS12(=O)OCC1O2
0, 39, 48, 68

---

CC(N)C(=C\F)/C=C/Br < C[C@@H](N)C1=C[C@@H](Br)[C@@H]1F < C[C@@H]1N[C@H](CBr)/C1=C/F
0, 3, 9